Isomers, calculated energies in kcal/mol (electronic energies, gas phase; best shapes found; from a machine-learned potential, ±0.6 kcal/mol)

C=NC(=O)C=C(O)O  0.0
C=NC1=CC(O)(O)O1  39.0
OC1(O)OC2=NCC21  69.4